Computed reactions and their energies (electronic energies, gas phase; products apart; closed-shell steps only; from a machine-learned potential, ±0.7 kcal/mol)

C/C=C/C(N)ON(C)C

| product | reaction energy (kcal/mol) | kind |
|---|---|---|
| C/C=C/C=N.CN(C)O | 15 |  |
| C/C=C/C(N)O.C=NC | -14 |  |
| C/C=C/N(C)C.NC=O | -33 |  |

CCN/C(=N/C)B(N)CC

| product | reaction energy (kcal/mol) | kind |
|---|---|---|
| CC/N=C(/NC)B(N)CC | -1 | [1,3] hydrogen shift |
| C=C.CCB(N)C(=N)NC | 19 | loss of ethylene |
| CCBN.CCN=C=NC | 30 |  |